Calculated barriers (gas phase, electronic energies; relative to separate molecules; from a machine-learned potential)

{"reactant": "Nc1ccc(-c2ccco2)cc1.[SiH4]", "reactions_kcal_mol": [{"product": "Nc1ccc(C2([SiH3])C=CCO2)cc1", "barrier": 38.5, "error": 0.9, "type": "addition"}, {"product": "Nc1ccc([C@@H]2C=C[C@@H]([SiH3])O2)cc1", "barrier": 39.5, "error": 0.9, "type": "addition"}, {"product": "NC1=CC([SiH3])C(c2ccco2)=CC1", "barrier": 48.0, "error": 0.9, "type": "addition"}, {"product": "NC1=CC/C(=C2\\OC=CC2[SiH3])C=C1", "barrier": 67.5, "error": 0.9, "type": "addition"}]}


{"reactant": "Brc1ccco1.[SiH4]", "reactions_kcal_mol": [{"product": "[SiH3]C1(Br)C=CCO1", "barrier": 37.3, "error": 0.5, "type": "addition"}, {"product": "[SiH3][C@@H]1C=C[C@@H](Br)O1", "barrier": 38.0, "error": 0.5, "type": "addition"}, {"product": "[SiH3][C@@H]1C=CO[C@H]1Br", "barrier": 52.1, "error": 2.1, "type": "addition"}, {"product": "[SiH3]C1CC=C(Br)O1", "barrier": 58.2, "error": 0.5, "type": "addition"}, {"product": "[SiH3]C1(Br)CC=CO1", "barrier": 60.5, "error": 0.5, "type": "addition"}, {"product": "Br.[SiH3]c1ccco1", "barrier": 64.5, "error": 0.6}]}


{"reactant": "OB(O)c1ccco1.[SiH4]", "reactions_kcal_mol": [{"product": "OB(O)C1([SiH3])C=CCO1", "barrier": 41.9, "error": 0.7, "type": "addition"}, {"product": "OB(O)[C@@H]1C=C[C@@H]([SiH3])O1", "barrier": 42.7, "error": 0.7, "type": "addition"}, {"product": "OB(O)C1=CCC([SiH3])O1", "barrier": 63.3, "error": 0.6, "type": "addition"}, {"product": "OB(O)C1=CC([SiH3])CO1", "barrier": 70.5, "error": 0.6, "type": "addition"}, {"product": "OB(O)c1ccc([SiH3])o1.[H][H]", "barrier": 78.7, "error": 0.6}, {"product": "OB(O)c1cc([SiH3])co1.[H][H]", "barrier": 79.6, "error": 0.6}]}


{"reactant": "Sc1ccco1.[SiH4]", "reactions_kcal_mol": [{"product": "[SiH3]C1(S)C=CCO1", "barrier": 36.7, "error": 0.5, "type": "addition"}, {"product": "[SiH3][C@@H]1C=C[C@@H](S)O1", "barrier": 38.5, "error": 0.5, "type": "addition"}, {"product": "[H][H].[SiH3]Sc1ccco1", "barrier": 46.8, "error": 0.5}]}